Isomers, calculated energies in kcal/mol (gas phase, no zero-point energy; best shapes found; machine-learned potential, ±0.7 kcal/mol)

isomer,energy
C=C(CC(C)=O)CC(C)N,0.0
C=C1C[C@@H](C)NO[C@H](C)C1,35.2
C=C(C)CC(C)O/N=C/C,39.2
C=C(C)CC(C)O/N=C\C,39.6
C=C(/C=C/C)CC(C)NO,45.3
C=CCC(=C)CC(C)NO,49.2
C=CNOC(C)CC(=C)C,53.2
C=CONC(C)CC(=C)C,54.8